Calculated reaction energies (gas phase, no zero-point energy; products apart; closed-shell steps only; machine-learned potential, ±0.8 kcal/mol)

From CCC/C(CCO)=N/C

| product | reaction energy (kcal/mol) | kind |
|---|---|---|
| CC/C=C(/CCO)NC | 4.5 | [1,3] hydrogen shift |

From C/N=C(/CP(C)C)c1ccc(Cl)cc1

| product | reaction energy (kcal/mol) | kind |
|---|---|---|
| C=N/C(CP(C)C)=C1/C=CC(Cl)=CC1 | 29.6 | [1,5] hydrogen shift |

From C/N=C(/CC(N)=O)S(C)(=O)=O

| product | reaction energy (kcal/mol) | kind |
|---|---|---|
| C=C(NC)S(C)(=O)=O.N=C=O | 14.9 | loss of isocyanic acid |
| C/N=C1/CC(=O)NS1(C)(=O)O | 49.1 |  |
| C=NC(CC(=[NH2+])O)=S(C)(=O)[O-] | 38.8 | [1,6] hydrogen shift |
| C=S(=O)(O)/C(CC(N)=O)=N\C | 42.6 | [1,3] hydrogen shift |
| C/N=C(/CC(=N)O)S(C)(=O)=O | 14.2 |  |
| C/N=C(/C)S(C)(=O)=O.N=C=O | 17.9 | loss of isocyanic acid |